Computed activation energies (electronic energies, gas phase)

product, barrier (kcal/mol)

Reactions of FC#CN1B2CC21
C=CB=NC#CF	18.3 ± 0.5

* * *

Reactions of C=C=C(C)/C=C(\C)CC
C=C/C(C)=C\C(=C)CC	29.1 ± 0.4  ([1,5] hydrogen shift)
C=C1C(C)=CC1(C)CC	37.8 ± 0.4  (ring closure (ring of 4))
C=C1C/C1=C\C(C)CC	78.8 ± 2.1

* * *

Reactions of BC1=C(F)[C@@](N)(F)[C@@H](C)C1=O
BC1=C(F)C(=N)C(C)C1=O.F	47.6 ± 0.8  (loss of hydrogen fluoride)
BC(/C(O)=C\C)=C(\F)C(=N)F	64.1 ± 0.8
B[C@@H]1C(=O)[C@H](C)[C@@]2(F)N[C@@]12F	73.8 ± 0.8
BC(=C=O)[C@H](F)[C@@](N)(F)C=C	77.2 ± 2.2
BC1=C(F)C(N)(F)C(C)=C1O	79.5 ± 0.8  ([1,3] hydrogen shift)
B/C(C(=O)CC)=C(\F)C(=N)F	107.2 ± 0.8